Computed activation energies (gas phase, electronic energies; relative to separate molecules; closed-shell steps only; ±0.5 kcal/mol)

C[O:3][C:2](=O)/C=N\[OH:1]>>C[OH:3].O=[C:2]=CN=[O:1]
broken O1–H4, C2–O3; formed O3–H4
barrier 49 kcal/mol

CO[C:4](=O)/[CH:1]=[N:2]\[OH:3]>>CO[C:4](=O)[OH:3].[CH:1]#[N:2]
broken C1–C4, N2–O3; formed O3–C4
barrier 62 kcal/mol

CO[C:3](=O)/[CH:1]=N\[OH:2]>>CO[CH:3]=O.[N+](#[CH:1])[O-:2]
broken C1–C3, O2–H4; formed C3–H4
barrier 74 kcal/mol

COC(=O)/[CH:1]=N\[OH:2]>>COC(=O)[CH2:1]N=[O:2]
broken O2–H3; formed C1–H3
barrier 75 kcal/mol

COC(/[CH:1]=N\O)=[O:2]>>COC(=[C:1]=NO)[OH:2]
broken C1–H3; formed O2–H3
barrier 76 kcal/mol

COC(=O)/[CH:1]=[N:2]\O>>COC([O-])=[C:1]=[NH+:2]O
broken C1–H3; formed N2–H3
barrier 78 kcal/mol


C(=[CH2:3])[OH:4].NCC1=C[C:1](=[O:2])OC1=O>>NCC1=C[C:1]([OH:2])([CH2:3]C=[O:4])OC1=O
broken O4–H5; formed C1–C3, O2–H5
barrier 20 kcal/mol

C(=[CH2:3])[OH:4].NC[C:2]1=[CH:1]C(=O)OC1=O>>NC[C:2]1([CH2:3]C=[O:4])C(=O)OC(=O)[CH2:1]1
broken O4–H5; formed C1–H5, C2–C3
barrier 26 kcal/mol

C=C[OH:3].NCC1=CC(=O)O[C:2]1=[O:1]>>C=C[O:3][C:2]1([OH:1])OC(=O)C=C1CN
broken O3–H4; formed O1–H4, C2–O3
barrier 42 kcal/mol

C=C[OH:3].NC[C:2]1=[CH:1]C(=O)OC1=O>>C=C[O:3][C:2]1(CN)C(=O)OC(=O)[CH2:1]1
broken O3–H4; formed C1–H4, C2–O3
barrier 51 kcal/mol


CS/[CH:1]=[N:2]/[OH:3]>>CS[C:1]#[N:2].[OH2:3]
broken C1–H4, N2–O3; formed O3–H4
barrier 58 kcal/mol

O/[N:1]=C/[S:2][CH3:3]>>O[N:1](C=[S:2])[CH3:3]
broken S2–C3; formed N1–C3
barrier 65 kcal/mol

CS/[CH:1]=N/[OH:2]>>CS[CH2:1]N=[O:2]
broken O2–H3; formed C1–H3
barrier 76 kcal/mol


C[N:3]=[N+]=[N-:4].O=C1OC(=O)[CH:2]=[CH:1]1>>C[N:3]1N=[N:4][C@@H:1]2C(=O)OC(=O)[C@@H:2]21
formed C1–N4, C2–N3
barrier 14 kcal/mol

O=C1OC(=O)[CH:2]=[CH:1]1.[N+](=[N:4][CH3:3])=[N-:5]>>O=C1OC(=O)[C@@H:2]([CH3:3])[C@H:1]1[N:5]=[N+]=[N-:4]
broken C3–N4; formed C1–N5, C2–C3
barrier 71 kcal/mol

O=C1C=C[C:2](=[O:1])O1.[N+](=[N:4][CH3:3])=[N-:5]>>O=C1C=C[C:2]([O:1][CH3:3])([N:5]=[N+]=[N-:4])O1
broken C3–N4; formed O1–C3, C2–N5
barrier 74 kcal/mol